Calculated reactions (electronic energies, gas phase; relative to separate molecules; closed-shell steps only; machine-learned potential)

Reactions of C=CC/N=N/N.N=CC1COC1
* CC(C/N=N/N)NC=C1COC1, Ea = 40.4 ± 0.8 kcal/mol

Reactions of CCNCC1(/N=N\C)NN1
* C=N/N=C(\CNCC)NN, Ea = 43.3 ± 0.7 kcal/mol
* CCNC[C-](/N=N\C)[NH+]=N, Ea = 45.6 ± 0.7 kcal/mol
* C=NCC.CNN=C1NN1, Ea = 55.9 ± 0.7 kcal/mol
* CCN1CC2(NN2)NN1C, Ea = 61.2 ± 0.7 kcal/mol
* C=NN=C1NN1.CCNC, Ea = 74.4 ± 2.2 kcal/mol

Reactions of C=C(N)C(F)C(C)=N
* C/C(N)=C/F.CC#N, Ea = 40.4 ± 0.6 kcal/mol
* C/C(N)=C\F.CC#N, Ea = 46.0 ± 0.6 kcal/mol
* CC1=N[C@](C)(N)[C@H]1F, Ea = 58.8 ± 2.1 kcal/mol
* C=C(N)C(F)C(=C)N, Ea = 72.1 ± 0.6 kcal/mol
* C#CN.C/C(N)=C/F, Ea = 81.9 ± 0.6 kcal/mol
* C=C(N)/C(F)=C(/C)N, Ea = 89.0 ± 0.6 kcal/mol
* CC1=NC[C@H](N)[C@H]1F, Ea = 96.2 ± 0.6 kcal/mol

Reactions of C/C=C(\Br)C(C=O)CC
* C=C.CC/C(Br)=C\C=O, Ea = 56.5 ± 0.6 kcal/mol
* C/C=C(Br)/C=C/O.C=C, Ea = 58.7 ± 0.6 kcal/mol
* C=C[C@@]1(Br)[C@@H](CC)[C@H]1O, Ea = 60.0 ± 0.6 kcal/mol
* Br.CC=C=C(C=O)CC, Ea = 60.1 ± 0.6 kcal/mol

Reactions of ClC[C@H]1N=C2C[C@H]1C=N2
* ClC/C=N/C1=NC=CC1, Ea = 18.7 ± 0.7 kcal/mol
* C=C1N2C=CC(CCl)N12, Ea = 31.0 ± 2.1 kcal/mol
* ClC[C@H]1NC2=C[C@H]1C=N2, Ea = 66.8 ± 2.1 kcal/mol

Reactions of C=C/N=C(\CCO)N=O
* C/C=N\C(=C\CO)N=O, Ea = 40.1 ± 0.6 kcal/mol
* O/N=C1\CCOCC=N1, Ea = 51.6 ± 0.7 kcal/mol
* O=NC1=NCCOCC1, Ea = 58.8 ± 0.6 kcal/mol
* OCC1CC=N/C1=N/O, Ea = 64.1 ± 0.8 kcal/mol
* C=C/N=C(\C=C)N=O.O, Ea = 66.9 ± 0.6 kcal/mol